Computed reactions and their energies (gas phase, electronic energies; relative to separate molecules; products apart, ions in contact; closed-shell steps only)

B/C=C(\C)SC.CCNPN

| product | reaction energy (kJ/mol) | kind |
|---|---|---|
| BCC(C)(NPNCC)SC | -36 ± 3 | addition |
| BCC(C)(SC)P(N)NCC | -68 ± 3 | addition |

* * *

S=NN1SN2OC12

| product | reaction energy (kJ/mol) | kind |
|---|---|---|
| [O-]/C=N/[S+]=N/N=S | -188 ± 9 |  |

* * *

C=N/C(O)=C(/N)CC

| product | reaction energy (kJ/mol) | kind |
|---|---|---|
| C/C=C(N)/C(O)=N\C | -44 ± 2 | [1,5] hydrogen shift |
| CCC(=[NH2+])/C([O-])=N/C | -13 ± 2 | [1,4] hydrogen shift |
| C/N=C(/O)C1(N)CC1 | +7 ± 2 |  |
| CCC(=N)/C(O)=N/C | -78 ± 2 | [1,5] hydrogen shift |
| C[C@H]1CN=C(O)[C@H]1N | -104 ± 2 |  |
| NC1CCCN=C1O | -111 ± 2 |  |

* * *

C#CC(=N)C(C)CCN

| product | reaction energy (kJ/mol) | kind |
|---|---|---|
| C=C=C(N)C(C)CC=N | -16 ± 3 |  |
| C#CC(=N)C(C)C.C=N | +86 ± 3 |  |

* * *

C=CN1OC1F.C[C@H]1C=N[C@H]1Cl

| product | reaction energy (kJ/mol) | kind |
|---|---|---|
| CC1=CN([C@H](C)N2O[C@@H]2F)[C@H]1Cl | -78 ± 4 | addition |

* * *

S=C1CC2=C1OC2

| product | reaction energy (kJ/mol) | kind |
|---|---|---|
| C=C1CC(=S)C1=O | -265 ± 2 | ring opening |
| C=C1COC1=C=S | -148 ± 2 | ring opening |
| [S-]C1=C2[O+]=CC2C1 | +36 ± 2 | [1,2] hydrogen shift |

* * *

CC(C)=C(Cl)Br.N/C(=C\F)CS

| product | reaction energy (kJ/mol) | kind |
|---|---|---|
| C=C(C)[C@](Cl)(Br)[C@](N)(CF)CS | -46 ± 4 | addition |
| CC(C)[C@](Cl)(Br)[C@H](F)C(=N)CS | -93 ± 4 | addition |

* * *

CN1C=C1N=O.OC1(F)CS1

| product | reaction energy (kJ/mol) | kind |
|---|---|---|
| C[N+]1=[C-]C/1=N\O.O=C(F)CS | -154 ± 3 |  |
| CN1C=C1[NH+]=O.O=C(F)C[S-] | -61 ± 9 |  |